Lowest calculated barriers found (electronic energies, gas phase; products apart; closed-shell steps only; machine-learned potential)

product, barrier, reaction energy (kcal/mol)

CSCNC(=O)COS(=O)(=O)O
CSCNC1(O)COS(=O)(=O)O1	19.5 ± 0.8	18.7 ± 0.8
C=NC(=O)COS(=O)(=O)O.CS	49.4 ± 0.8	35.1 ± 0.8
CSCN(C(=O)CO)S(=O)(=O)O	82.2 ± 0.8	15.3 ± 0.8

CC(=O)NCc1ccco1
C/C(O)=N/Cc1ccco1	73.1 ± 0.7	13.8 ± 0.7
CC(=O)N1CC12CC=CO2	74.3 ± 0.7	34.4 ± 0.7
C=NC(C)=O.c1ccoc1	79.2 ± 0.7	35.4 ± 0.7
C.O=C=NCc1ccco1	86.5 ± 0.7	16.7 ± 0.7
CC(=O)NCC=C=CC=O	87.5 ± 0.7	31.5 ± 0.7

CP(C)CNC(=O)CF
CP(C)C/N=C(/O)CF	51.5 ± 0.6	18.0 ± 0.6
CP(C)CN/C(O)=C\F	69.5 ± 0.6	30.4 ± 0.6
CP(C)COC(=N)CF	72.8 ± 0.6	19.6 ± 0.6
CP(C)C[NH2+]/C([O-])=C\F	87.6 ± 0.6	48.5 ± 0.6
CCP(C)NC(=O)CF	90.8 ± 0.7	-8.9 ± 0.6
CF.CP(C)CN=C=O	111.2 ± 0.6	20.9 ± 0.6

C=C(C)CNC(=O)CCN
C=C(C)COC(=N)CCN	59.3 ± 0.7	18.1 ± 0.7
CC1CN=C(CCN)OC1	82.1 ± 0.7	4.2 ± 0.7
C=C(C)CN=C=O.CCN	87.7 ± 0.7	20.4 ± 0.7
C=C(C)CNC(C)=O.C=N	106.1 ± 0.7	22.9 ± 0.7
C=C(C)CCCN.N=C=O	110.5 ± 0.7	14.1 ± 0.7

CNC(=O)C[SiH3]
C=C(NC)O[SiH3]	27.3 ± 0.4	4.4 ± 0.4
C=C=O.CN[SiH3]	43.7 ± 0.4	31.0 ± 0.4
C/N=C(/O)C[SiH3]	45.1 ± 0.4	13.1 ± 0.4
CN/C(O)=C/[SiH3]	59.2 ± 0.4	21.4 ± 0.4
CN/C(O)=C\[SiH3]	61.0 ± 0.4	21.4 ± 0.4

COP(=O)(OC)OCC(=O)NCBr
Br.C=NC(=O)COP(=O)(OC)OC	38.9 ± 0.9	29.4 ± 0.9
COP(=O)(OC)OC/C(O)=N\CBr	58.5 ± 0.9	16.6 ± 0.9